Computed reactions and their energies (gas phase, no zero-point energy; relative to separate molecules; closed-shell steps only; from a machine-learned potential, ±0.9 kcal/mol)

product, reaction energy (kcal/mol)

Reactions of C#C/C(C)=N/O.C1OC2(CS2)O1
CC(=C=CC1SC12OCO2)NO	-13.7  (addition)

Reactions of Cc1csc(=O)n1C.FC1=COCN1
CN1C(=O)SC[C@]1(C)[C@@H]1OCN=C1F	-32.9  (addition)